Calculated reaction path (electronic energies, gas phase; machine-learned potential, ±0.6 kcal/mol)

C#CCCS(=O)(=O)Cl → C#CCC=S(=O)=O.Cl (loss of hydrogen chloride)

13
reactant, positions in Å
C 0.7 0.0 -0.1
S 1.2 -0.8 -1.6
O 2.6 -0.7 -1.7
O 0.3 -0.3 -2.6
Cl 0.6 -2.7 -1.2
C -0.8 0.1 0.1
C -1.1 0.8 1.4
C -1.4 1.3 2.4
H 1.1 1.0 -0.2
H 1.2 -0.5 0.7
H -1.3 0.6 -0.7
H -1.2 -0.9 0.1
H -1.6 1.8 3.3

13
transition state, 60 kcal/mol above the reactant
C 0.6 0.1 -0.2
S 1.1 -0.5 -1.7
O 2.4 -0.6 -2.0
O 0.0 -0.9 -2.6
Cl 1.0 -2.8 -0.0
C -0.8 0.5 -0.1
C -1.1 0.9 1.3
C -1.2 1.2 2.5
H 1.4 0.7 0.2
H 0.8 -1.2 0.2
H -1.1 1.3 -0.7
H -1.5 -0.4 -0.3
H -1.3 1.6 3.5

13
product, 33 kcal/mol relative to the reactant
C 0.6 0.7 -0.8
S 1.0 -0.4 -1.8
O 2.4 -0.6 -2.1
O 0.0 -1.3 -2.3
Cl 1.0 -2.5 1.0
C -0.8 0.9 -0.3
C -1.0 0.6 1.1
C -1.1 0.3 2.3
H 1.4 1.3 -0.4
H 0.3 -1.5 1.4
H -1.1 1.9 -0.5
H -1.5 0.2 -0.9
H -1.2 0.1 3.3

Changing bonds at start, saddle and product (Å; atoms numbered as listed): C1-H10 1.09, 1.35, 3.14; S2-Cl5 2.04, 2.80, 3.45; Cl5-H10 2.97, 1.61, 1.28